Computed barriers for different R in [R]CC#N with formic acid (addition) (gas phase, no zero-point energy; relative to separate molecules; lowest routes found; ±2 kJ/mol)

R = difluoromethyl: N#CCC(F)F.O=CO → N=C(CC(F)F)OC=O

barrier, kJ/mol
N#CCOC(F)(F)F.O=CO → N=C(COC(F)(F)F)OC=O: 90
N#CCF.O=CO → N=C(CF)OC=O: 90
N#CCBr.O=CO → N=C(CBr)OC=O: 91
N#CCC(F)F.O=CO → N=C(CC(F)F)OC=O: 93
CC#N.O=CO → CC(=N)OC=O: 94
C=CCC#N.O=CO → C=CCC(=N)OC=O: 97
CP(C)CC#N.O=CO → CP(C)CC(=N)OC=O: 101